Calculated reaction energies (electronic energies, gas phase; reactants and products apart; closed-shell steps only; machine-learned potential)

Reactant: O=NC1=CCCS1
Product: C1CC2ON=C2S1
Reaction energy: 12.2 ± 0.5 kcal/mol

Reactant: O=NC1=CCCS1
Product: C/C=C\C(=S)N=O
Reaction energy: 18.8 ± 0.5 kcal/mol

Reactant: O=NC1=CCCS1
Product: C=CCC(=S)N=O
Reaction energy: 23.1 ± 2.1 kcal/mol

Reactant: O=NC1=CCCS1
Product: O[N-]C1=CCC=[S+]1
Reaction energy: 35.7 ± 2.1 kcal/mol

Reactant: C#C[SiH](CN)NCP
Product: NC[Si@@H]1NCP2C[C@H]12
Reaction energy: -35.0 ± 0.6 kcal/mol

Reactant: C#C[SiH](CN)NCP
Product: NC[Si@@H]1C=C[C@H](P)N1
Reaction energy: -26.3 ± 0.6 kcal/mol

Reactant: C#C[SiH](CN)NCP
Product: NC[Si]1(NCP)C=C1
Reaction energy: 5.6 ± 0.6 kcal/mol

Reactant: C#C[SiH](CN)NCP
Product: C=C1NC[SiH]1NCP
Reaction energy: -4.1 ± 0.6 kcal/mol

Reactant: C#C[SiH](CN)NCP
Product: PCN[SiH]1C=CNC1
Reaction energy: -26.8 ± 0.6 kcal/mol

Reactant: COCC(N)(N)OCO
Product: COCC(=N)N.OCO
Reaction energy: 8.4 ± 0.6 kcal/mol

Reactant: COCC(N)(N)OCO
Product: C=O.COCC(N)(N)O
Reaction energy: 14.7 ± 0.6 kcal/mol

Reactant: COCC(N)(N)OCO
Product: COCC(=N)OCO.N
Reaction energy: 9.3 ± 0.6 kcal/mol

Reactant: COCC(N)(N)OCO
Product: COC.N=C(N)OCO
Reaction energy: 5.7 ± 0.6 kcal/mol

Reactant: N=C1[C@@H](N)[C@@H]2NC[C@H]12
Product: N=C=CCN/C=C/N
Reaction energy: -3.3 ± 0.6 kcal/mol

Reactant: N=C1[C@@H](N)[C@@H]2NC[C@H]12
Product: [NH-]/C(=C/N)C1C=[NH+]C1
Reaction energy: 39.2 ± 2.1 kcal/mol

Reactant: N=C1[C@@H](N)[C@@H]2NC[C@H]12
Product: N#C[C@H]1CN[C@H]1[CH-][NH3+]
Reaction energy: 26.9 ± 0.6 kcal/mol

Reactant: C=NSC(S)CC
Product: CCC=S.CN=S
Reaction energy: 37.7 ± 2.1 kcal/mol

Reactant: C=NSC(S)CC
Product: C=NS.CCC=S
Reaction energy: 23.7 ± 0.5 kcal/mol

Reactant: C=NSC(S)CC
Product: C/C=C\S.CN=S
Reaction energy: 38.3 ± 2.1 kcal/mol

Reactant: C=NSC(S)CC
Product: C=NS/C=C/C.S
Reaction energy: 20.0 ± 0.5 kcal/mol

Reactant: N#CC1(Br)C=C1.O=C1SC1Br
Product: S=C1OC(C2(Br)C=C2)=NC1Br
Reaction energy: -28.7 ± 0.8 kcal/mol

Reactant: N#CC1(Br)C=C1.O=C1SC1Br
Product: N=C([O+]=C=C([S-])Br)C1(Br)C=C1
Reaction energy: 41.0 ± 0.8 kcal/mol

Reactant: N#CC1(Br)C=C1.O=C1SC1Br
Product: N#C[C@@]1(Br)C=CS[C@H](Br)C1=O
Reaction energy: -67.7 ± 0.8 kcal/mol

Reactant: C=C(F)O/C(=C\C)CC
Product: CC(=O)F.CC=C=CC
Reaction energy: 3.6 ± 0.6 kcal/mol

Reactant: C=C(F)O/C(=C\C)CC
Product: C=C[C@@]1(CC)O[C@]1(C)F
Reaction energy: -1.4 ± 0.6 kcal/mol

Reactant: C=C(F)O/C(=C\C)CC
Product: C/C=C(/CC)CC(=O)F
Reaction energy: -29.6 ± 0.6 kcal/mol

Reactant: C=C(F)O/C(=C\C)CC
Product: C#CF.CCC(=O)CC
Reaction energy: 39.1 ± 0.6 kcal/mol

Reactant: CC(C)C(O)(C=N)C=S
Product: CC(C)[C@@]1(C=S)O[C@@H]1N
Reaction energy: 12.6 ± 0.6 kcal/mol

Reactant: CC(C)C(O)(C=N)C=S
Product: C=CC.N=C/C(O)=C\S
Reaction energy: 20.1 ± 0.6 kcal/mol

Reactant: CC(C)C(O)(C=N)C=S
Product: C=S.CC(C)=C(O)C=N
Reaction energy: 20.2 ± 0.6 kcal/mol

Reactant: CC(C)C(O)(C=N)C=S
Product: C=CC.N=C/C(O)=C/S
Reaction energy: 20.9 ± 0.6 kcal/mol

Reactant: CC(C)C(O)(C=N)C=S
Product: CCC.N=CC(=O)C=S
Reaction energy: 21.7 ± 0.6 kcal/mol